[R]C=NC with vinyl alcohol (addition): calculated barriers for 5 substituents R (electronic energies, gas phase; relative to separate molecules; lowest routes found; from a machine-learned potential, ±3 kJ/mol)

R = methyl: C/C=N/C.C=CO → C=N[C@H](C)[C@H](C)O

barrier relative to R = H, reaction energy (kJ/mol)
R = methoxymethyl, -21, -103
R = H, 0, -110
R = phenyl, 2, -81
R = oxiranyl, 4, -97
R = methyl, 6, -95
(R = H: 153 kJ/mol)